[1,2] hydrogen shift, calculated (gas phase, electronic energies; closed-shell steps only; from a machine-learned potential)

(barrier, reaction energy; kcal/mol)
S=C1CC=CS1 → [S-]C1=CCC=[S+]1: 48 ± 1, 37 ± 2
CCCCN1C=C(C)O1 → CCCCN1[C]C(C)O1: 60 ± 1, 25 ± 1
CCC1=NNCO1 → CCC1=[NH+][N-]CO1: 67 ± 1, 30 ± 1
CN[C@@H]1CN1[C@@H](C)P → CNC1[CH-][NH+]1C(C)P: 64 ± 1, 48 ± 1
[O+]#CCc1ccc(Cl)cc1 → O=C=CC1C=C[C+](Cl)C=C1: 47 ± 1, 29 ± 1
[O+]#CCS → O=CC=[SH+]: 47 ± 1, 16 ± 1
CC1=C(N(C)C)C1C → [CH2-][NH+](C)C1=C(C)C1C: 85 ± 1, 68 ± 1
[O+]#CCc1cccs1 → O=C=CC1C=CC=[S+]1: 45 ± 1, 11 ± 1
CCC(Cl)C/C=N\N → CCC(Cl)C/C=[NH+]\[NH-]: 68 ± 1, 20 ± 1
CCC(Cl)C/C=N\N → CCC(Cl)C[C]NN: 82 ± 1, 41 ± 1